Addition, calculated reaction energy and barrier (gas phase, no zero-point energy; relative to separate molecules; closed-shell steps only)

reaction energy, barrier in kJ/mol
N=CC(=N)C=S.NC1=CNOC1 → N=C(C=S)[C@H](N)[C@]1(N)C=NOC1: -155 ± 4, 27 ± 4
C=COC(=O)Cl.OC#CCC=S → CC(OC(=O)Cl)C(=C=O)CC=S: -248 ± 4, 66 ± 4
CC(=O)O.CC(Cl)C(N)=O → CC(Cl)C(=N)OC(C)(O)O: 48 ± 3, 98 ± 3
C=C1C(C)N1N.N=C1CCON1 → C[C@H]1N(N)[C@]1(C)NC1=NOCC1: -176 ± 4, 115 ± 4
C=P.COC(=O)C(C)Cl → CO/C(OPC)=C(/C)Cl: -26 ± 3, 120 ± 3
CC(Cl)c1ccc(N)cc1.Cl → C[C@H](Cl)[C@@H]1C=C[C@@](N)(Cl)C=C1: 70 ± 3, 129 ± 3
C=CCCCl.Cl → CC(Cl)CCCl: -94 ± 2, 140 ± 2
C=CCC(C)Cl.C=CN(C)C → C[C@@H](C/C=C\[C@H](C)Cl)N(C)C: -78 ± 3, 149 ± 3
C=[N+](C)[O-].CC(Cl)c1ccc(F)cc1 → CC(Cl)c1ccc(F)cc1CN(C)O: -90 ± 4, 151 ± 4
C=CO.CC(=O)C(C)Cl → C=C(O[C@H](C)O)[C@@H](C)Cl: -45 ± 3, 152 ± 3
CC(=O)CCCCl.S → CC(O)(S)CCCCl: -28 ± 2, 159 ± 2
Br.CC(Cl)c1ccc(C(F)(F)F)cc1 → C[C@H](Cl)[C@@]1(Br)C=C[C@@H](C(F)(F)F)C=C1: 52 ± 4, 165 ± 5
NOC(O)(O)F.O=C=C=C=O → O=C=CC(=O)NOC(O)(O)F: -94 ± 3, 165 ± 3
O=C(CO)CBr.O=C(Cl)/N=C/Cl → O=C(CBr)C(O)O/C(Cl)=N\CCl: -13 ± 4, 178 ± 4
CC(=O)O.CC(=O)OCCCl → C=C(O)OC(C)(O)OCCCl: 134 ± 3, 193 ± 3
C=C(C)CCCl.c1ccoc1 → C=C(CCCl)CC1C=COC1: -13 ± 3, 194 ± 3
Cc1ccc(C(C)Cl)cc1.Cl → C[C@H](Cl)[C@@]1(Cl)C=C[C@@H](C)C=C1: 71 ± 3, 195 ± 4
Br.CC(Cl)c1ccc(C(F)(F)F)cc1 → C[C@H](Cl)[C@H]1C=CC(C(F)(F)F)=C[C@@H]1Br: 58 ± 4, 197 ± 4
CC(=O)C(C)Cl.P → C[C@H](Cl)[C@](C)(O)P: -47 ± 2, 199 ± 2
C=CC=C.CC([SiH3])Cl → C=C[C@H](C)C[C@@H]([SiH3])Cl: -78 ± 2, 241 ± 9
CS(=O)(=O)CCCl.O=CO → CS(=O)(=O)CC(Cl)C(O)O: -7 ± 3, 311 ± 3
CC(Cl)c1ccc(C#N)cc1.O → C[C@H](Cl)C1=CC[C@](O)(C#N)C=C1: 102 ± 4, 327 ± 4
C#N.ClCCBr → N=CC(Cl)CBr: -28 ± 2, 389 ± 2
C=CC(=C)OC.CC(Cl)P(C)C → C=C[C@H](CC[C@@H](Cl)P(C)C)OC: -60 ± 4, 401 ± 4
C#N.CC(Cl)c1ccc(C(F)(F)F)cc1 → C[C@H](Cl)C1=C=C[C@](C=N)(C(F)(F)F)C=C1: 284 ± 4, 425 ± 5